Computed reactant, transition state and product (gas phase, no zero-point energy; from a machine-learned potential, ±1.4 kcal/mol)

CC1C(=O)NCN1C → CC1C(O)=NCN1C ([1,3] hydrogen shift)

Reactant (Å):
C -1.4 1.1 1.0
C -0.8 0.1 0.1
C -0.9 0.5 -1.4
O -1.9 1.0 -1.9
N 0.3 0.2 -2.0
C 1.2 -0.5 -1.0
N 0.7 -0.0 0.2
C 1.1 -0.9 1.3
H -0.9 2.1 0.9
H -1.3 0.8 2.0
H -2.5 1.3 0.7
H -1.3 -0.9 0.2
H 0.4 0.2 -3.0
H 1.1 -1.6 -1.1
H 2.2 -0.2 -1.2
H 2.1 -0.9 1.4
H 0.7 -0.5 2.3
H 0.7 -1.9 1.2

Transition state (Å), 52.9 kcal/mol above it:
C -1.3 1.2 1.0
C -0.8 0.1 0.1
C -0.8 0.4 -1.4
O -1.6 0.9 -2.2
N 0.3 0.1 -2.0
C 1.3 -0.5 -1.0
N 0.7 -0.1 0.3
C 1.0 -1.0 1.4
H -0.8 2.1 0.8
H -1.2 0.9 2.0
H -2.4 1.3 0.7
H -1.3 -0.8 0.2
H -0.5 0.5 -2.9
H 1.3 -1.6 -1.1
H 2.3 -0.1 -1.1
H 2.1 -1.1 1.5
H 0.6 -0.6 2.3
H 0.6 -2.0 1.2

Product (Å), at 10.6 kcal/mol:
C -1.3 1.2 0.8
C -0.7 0.1 0.0
C -0.6 0.3 -1.4
O -1.6 0.9 -2.1
N 0.5 0.0 -2.0
C 1.4 -0.5 -0.9
N 0.7 -0.1 0.3
C 1.0 -1.0 1.4
H -0.8 2.1 0.7
H -1.3 1.0 1.9
H -2.3 1.3 0.6
H -1.2 -0.8 0.2
H -1.4 0.9 -3.0
H 1.4 -1.6 -1.0
H 2.4 -0.1 -1.0
H 2.1 -1.1 1.6
H 0.6 -0.6 2.4
H 0.6 -2.0 1.2

Bond lengths, start to saddle to product (Å; atoms in order): N5-H13 1.00, 1.32, 2.34; O4-H13 2.62, 1.38, 0.96


C=NS[C@@H]1[C@@H]2N=N[C@@]1(F)N2 → C=N/[S+]=C/C1[N-]N=C(F)N1 (ring opening)

Reactant (Å):
C 3.0 1.6 -0.6
N 1.8 1.4 -0.6
S 1.2 0.3 0.6
C -0.5 0.2 0.1
C -1.5 -0.3 1.1
N -0.9 -1.7 1.4
N -0.6 -2.2 0.2
C -1.0 -1.0 -0.7
F -0.9 -1.3 -2.0
N -2.3 -0.6 -0.2
H 3.3 2.4 -1.3
H 3.7 1.2 0.1
H -0.7 1.1 -0.4
H -2.0 0.2 1.9
H -3.0 -1.4 -0.0

Transition state (Å), 31.6 kcal/mol above it:
C 3.1 1.7 -0.1
N 1.9 1.7 -0.2
S 1.1 0.5 0.8
C -0.4 0.6 0.1
C -1.4 -0.4 0.7
N -0.6 -1.6 1.0
N -0.5 -2.2 -0.1
C -1.3 -1.5 -1.0
F -1.6 -2.0 -2.2
N -2.3 -0.7 -0.4
H 3.7 2.4 -0.7
H 3.7 1.0 0.5
H -0.7 1.6 -0.3
H -2.0 -0.0 1.6
H -3.1 -1.2 -0.1

Product (Å), at 23.6 kcal/mol:
C 2.9 2.3 -0.3
N 1.7 2.1 -0.1
S 1.3 0.5 0.4
C -0.4 0.7 0.6
C -1.2 -0.5 0.6
N -0.5 -1.7 1.1
N -0.7 -2.7 0.3
C -1.5 -2.3 -0.7
F -1.9 -3.1 -1.6
N -1.7 -1.0 -0.7
H 3.2 3.3 -0.6
H 3.7 1.5 -0.2
H -0.8 1.7 0.7
H -2.1 -0.3 1.3
H -2.5 -0.6 -1.1

Changing bonds at start, saddle and product (Å; atoms numbered as listed): C4-C8 1.55, 2.59, 3.43